Calculated barriers (electronic energies, gas phase; ±0.6 kcal/mol)

reactant: C=CCCP(=O)(O)O
product: C=CCCP(=O)=O.O
barrier: 49 kcal/mol

reactant: C=CCCP(=O)(O)O
product: C/C=C\CP(=O)(O)O
barrier: 59 kcal/mol

reactant: C=CCCP(=O)(O)O
product: OP1(O)(O)C=CCC1
barrier: 63 kcal/mol

reactant: C=CCCP(=O)(O)O
product: C=CCC.O=P(=O)O
barrier: 69 kcal/mol

reactant: C=CCCP(=O)(O)O
product: C=CCC=P(O)(O)O
barrier: 69 kcal/mol

reactant: C=CCCP(=O)(O)O
product: C=CCOP(=C)(O)O
barrier: 77 kcal/mol

reactant: N#CCP(=O)(O)O
product: [NH+]#CCP(=O)([O-])O
barrier: 44 kcal/mol

reactant: N#CCP(=O)(O)O
product: N#CCP(=O)([O-])[OH2+]
barrier: 47 kcal/mol

reactant: N#CCP(=O)(O)O
product: N#CC=P(O)(O)O
barrier: 56 kcal/mol

reactant: N#CCP(=O)(O)O
product: N=C=CP(=O)(O)O
barrier: 88 kcal/mol

reactant: O=P(O)(O)COc1ccccc1
product: O=P1(O)COC2(C=CC=CC2)O1
barrier: 48 kcal/mol

reactant: NC(=O)CP(=O)(O)O
product: [NH2+]=C(O)CP(=O)([O-])O
barrier: 26 kcal/mol

reactant: NC(=O)CP(=O)(O)O
product: N=C(O)CP(=O)(O)O
barrier: 38 kcal/mol

reactant: NC(=O)CP(=O)(O)O
product: N/C(O)=C/P(=O)(O)O
barrier: 51 kcal/mol

reactant: NC(=O)CP(=O)(O)O
product: NC(=O)C=P(O)(O)O
barrier: 66 kcal/mol